Calculated reactions, lowest barriers found (gas phase, electronic energies; relative to the pair in contact; products in contact; machine-learned potential, ±0.02 eV)

Start: CC#[O+].FC(F)(F)OCS

| product | reaction energy (eV) | barrier (eV) | kind |
|---|---|---|---|
| C/C(OC(F)(F)F)=[O+]/CS | -0.31 | 0.61 |  |

---

Start: C=C(C)CS.[NH4+]

| product | reaction energy (eV) | barrier (eV) | kind |
|---|---|---|---|
| CC1(C)C[SH+]1.N | 0.37 | 0.90 |  |
| CC(C[NH3+])CS | -0.69 | 1.94 | addition |
| C=C(C)C[NH3+].S | -0.03 | 2.20 |  |

---

Start: C[Si](C)(C)CS.[N-]=[N+]=[N-]

| product | reaction energy (eV) | barrier (eV) | kind |
|---|---|---|---|
| C[Si](C)(C)C[S-].[N-]=[N+]=N | 0.04 | 0.09 | hydrogen transfer between molecules |
| C[Si](C)(C)C(S)/N=N\[NH-] | 0.88 | 2.12 | addition |
| C[Si](C)(C)CN=[N+]=[N-].[SH-] | 0.54 | 2.66 | substitution at carbon |

---

Start: CC(=O)CS.[N-]=[N+]=[N-]

| product | reaction energy (eV) | barrier (eV) | kind |
|---|---|---|---|
| CC(=O)C[S-].[N-]=[N+]=N | 0.10 | 0.43 | hydrogen transfer between molecules |
| CC(=O)CN=[N+]=[N-].[SH-] | 0.84 | 1.37 | substitution at carbon |
| C.[N-]=[N+]=NC(=O)C[S-] | 0.39 | 2.51 |  |
| CC1(CS)[N-]O1.N#N | 1.42 | 2.54 |  |

---

Start: C[Si](C)(C)CS.[Br-]

| product | reaction energy (eV) | barrier (eV) | kind |
|---|---|---|---|
| C[Si](C)(C)CBr.[SH-] | 1.20 | 1.44 | substitution at carbon |

---

Start: O=C(O)CS.[Br-]

| product | reaction energy (eV) | barrier (eV) | kind |
|---|---|---|---|
| O=C(O)CBr.[SH-] | 1.39 | 1.45 | substitution at carbon |
| O=[C-]O.SCBr | 2.88 | 3.14 | substitution at carbon |